Lowest calculated barriers found (gas phase, no zero-point energy; products apart, ions in contact; closed-shell steps only; machine-learned potential)

product, barrier, reaction energy (kcal/mol)

**C=C1NC1(COCC)OC**
CCOCC1(OC)CC1=N	29.9 ± 2.1	0.2 ± 0.7
C=[C-]/[NH+]=C(\COCC)OC	42.4 ± 0.8	27.4 ± 0.7
C=C1N=C1COCC.CO	56.9 ± 0.7	23.3 ± 0.7
CO[C@]12CO[C@@H](C)[C@@]1(C)N2	96.7 ± 0.7	-35.1 ± 0.7

**COC(=O)C1CC12C=C[C+](F)C=C2**
COC(=O)C[CH+]c1ccc(F)cc1	37.7 ± 0.9	-8.1 ± 0.9
CO/C(O)=C1\CC12C=C[C+](F)C=C2	64.7 ± 0.9	31.0 ± 0.9
CO.O=C=C1CC12C=C[C+](F)C=C2	73.5 ± 0.9	50.2 ± 0.9

**O=C(Br)CC#CC1(Br)CC1**
Br.O=C(Br)CC#CC1=CC1	64.8 ± 2.1	41.2 ± 0.8
Brc1ccc(C2(Br)CC2)o1	67.3 ± 0.7	-20.7 ± 0.7
C=C=C(C(=O)Br)C1(Br)CC1	68.2 ± 0.7	-2.6 ± 0.7
O/C(Br)=C/C#CC1(Br)CC1	71.1 ± 0.7	14.3 ± 0.7
O=C(Br)CC1=C(Br)C12CC2	71.4 ± 2.1	26.4 ± 0.7
BrC1C=C=C(C2(Br)CC2)O1	80.3 ± 0.7	46.3 ± 0.7
C=C=C=C(Br)CCC(=O)Br	81.4 ± 0.7	-3.1 ± 0.7

**CCC(C)(Cl)NN**
C/C=C(/C)NN.Cl	25.5 ± 0.5	22.9 ± 0.5

**CC1=CNCC(C(N)S)=C1O**
CC1=CNC/C(=C/N)C1=O.S	19.2 ± 0.8	-6.1 ± 0.8
C[C@H]1[CH-][NH+]=CC([C@@H](N)S)=C1O	53.5 ± 0.9	18.1 ± 0.8
CC1=C(O)[C@]2([C@@H](N)S)CN2C1	68.0 ± 0.8	14.9 ± 0.8
CC1=CNCC=C1O.N=CS	71.8 ± 0.8	19.5 ± 0.8

**C=C(N=C=O)C(N)(P)Cl**
C=C(N=C=O)C(=N)P.Cl	23.3 ± 0.6	10.4 ± 0.6
NC(P)(Cl)C1=NC(=O)C1	47.2 ± 0.6	18.1 ± 0.6
C=C1N=C(O)NC1(P)Cl	53.3 ± 0.6	-3.3 ± 0.6
C[C@]1(N=C=O)P[C@]1(N)Cl	56.5 ± 0.6	0.5 ± 0.6
NC1(Cl)PC/C1=N\C=O	71.2 ± 0.6	9.5 ± 0.6
CC1=NC(=O)NC1(P)Cl	73.3 ± 0.6	-16.9 ± 0.6
C=C=NC=O.NC(=P)Cl	76.4 ± 0.7	45.6 ± 0.6